Calculated relative energies of isomers, kcal/mol (electronic energies, gas phase; best shapes found; from a machine-learned potential)

isomer,energy
COC(SC)C(C)(C)C(C)=N,0.0
C=C(N)C[C@H](C)[C@@H](OC)SC,3.1 ± 0.8
C=C(N)C(C)(C)C(OC)SC,4.6 ± 0.8
[CH2-][S+]1C(OC)C(C)(C)C1(C)N,45.0 ± 0.8

isomer,energy
CC1(C)C[SiH2][Si]1(O)F,0.0
CC1(C)O[Si]1(F)C[SiH3],20.2 ± 0.6
CC(C)(O)[Si]1(F)C[SiH2]1,53.8 ± 0.6
CC(C)(O)[SiH](F)C=[SiH2],53.9 ± 0.6
CC1(C)[OH+][SiH2]C[Si-]1F,54.8 ± 0.6

isomer,energy
CC[C@@]1([SiH3])NCN[C@@H]1CN,0.0
C=N[C@]([SiH3])(CC)[C@H](N)CN,8.9 ± 0.7
C=[NH+][C@]([SiH2-])(CC)[C@H](N)CN,48.5 ± 0.7
C=NC([SiH3])(CC)[C-](N)C[NH3+],73.3 ± 0.7

isomer,energy
N#C/C=C1/CC1O,0.0
CC1=C(O)N=C=C1,30.9 ± 2.1
C=C1C=C=NC1O,42.4 ± 2.1

isomer,energy
N#CSS,0.0
S=C=NS,7.5 ± 0.3
N=C1SS1,12.6 ± 0.3
SC1=NS1,34.0 ± 0.3

isomer,energy
C=C=C(C)/N=C/N,0.0
C#C/C(C)=N\CN,10.7 ± 0.5
C#CC(=C)NCN,16.3 ± 0.5